[4+2] cycloaddition, calculated barrier and reaction energy (gas phase, electronic energies; relative to separate molecules; ±0.03 eV)

(barrier, reaction energy; eV)
O=c1osnc1C1CC1.S=C(Br)C1=CC1>>BrC1=C2C[C@H]2O[C@@]2(OSN=C2C2CC2)S1  0.56  -0.25
C=C1ONC1=C=S.COC1C=C1C>>CO[C@H]1[C@@H]2C(=S)C3=C(C[C@]12C)ON3  0.74  -3.39
FC1=CCN=N1.N/C(Br)=C/O>>N[C@]1(Br)[C@@H](O)[C@H]2CN1N=C2F  0.84  -1.08
C=CC(=C)CBr.C=CN=C=O>>O=C=NC1CCC=C(CBr)C1  0.93  -1.98
C=NC(=C)OO.CSc1cc(C)no1>>CS[C@]12CN=C(OO)C[C@H]1C(C)=NO2  1.05  -1.74
FC1=CCN=N1.N/C(Br)=C/O>>N[C@]1(Br)[C@@H]2CN(N=C2F)[C@H]1O  1.08  -1.24
C#CC(=S)N=C.CB1SC1C=O>>C=NC1=C=CO[C@H]([C@H]2SB2C)S1  1.09  -0.16
C=CC(=C)CBr.C=CN=C=O>>C=C(CBr)C1CCC=NC1=O  1.12  -1.22
C=CCNC.O=C=CC(=O)S>>CNCC1CC(=O)C=C(S)O1  1.19  -1.27
C#CC(=S)N=C.CB1SC1C=O>>C#CC1=NC[C@H]([C@@H]2SB2C)OS1  1.22  -0.67
C=CC(=C)CBr.C=CN=C=O>>C=CN1CC=C(CBr)CC1=O  1.56  -1.54
C=CC(=C)CBr.C=CN=C=O>>C=C/N=C1\CC=C(CBr)CO1  1.67  -0.37